Loss of water: 10 computed examples (electronic energies, gas phase; products apart; closed-shell steps only; from a machine-learned potential, ±0.6 kcal/mol)

(reaction energy; kcal/mol)
N=NC/C(N)=C1\CC1O → N=NCC(=N)C1=CC1.O: 22.6
C[C@@H](NO)[C@H](C)[C@@](C)(F)Cl → CC(=N)[C@H](C)[C@@](C)(F)Cl.O: -30.2
O=C(O)CC(=O)Oc1ccncc1 → O.O=C=CC(=O)Oc1ccncc1: 30.5
CN(C)N(C)C(=O)O → CN1CC(=O)N1C.O: 26.2
C[C@@H]1OCC(=S)C[C@H]1O → CC1=CCC(=S)CO1.O: 8.8
C=C(O)/C=C(\N)OO → C=C=CC(=N)OO.O: 18.8
C=C(O)C#CC(O)CN → C=C=C=C=C(O)CN.O: 27.8
CC/C=N/C(N)O → CC/C=N/C=N.O: 12.6
CNCN(O)C(C)C → CN/C=N\C(C)C.O: -28.1
CC[C@@H](C)N(O)[Si@@H](C)CC → CC/C(C)=N/[SiH](C)CC.O: -29.0